Calculated reactions (gas phase, electronic energies; relative to separate molecules; closed-shell steps only; ±0.03 eV)

CC1(OC#CO)CCC=N1
→ CC1=NC(C(O)=C=O)CC1: barrier 0.66 eV  ([3,3] sigmatropic shift)
→ C=C1CCC=N1.O=C=CO: barrier 1.32 eV
→ CC1=CCC=N1.O=C=CO: barrier 1.36 eV


C=C(N)OCC.C=C(NN)SC
→ C=C(N)O[C@@H](C)C[C@H](NN)SC: barrier 4.07 eV  (addition)


FC1CN=CSC1
→ C=CF.C=NC=S: barrier 2.58 eV  (retro-[4+2] cycloaddition)
→ C1=CN=CSC1.F: barrier 2.70 eV  (loss of hydrogen fluoride)
→ [C-]#[N+]CC(F)CS: barrier 2.72 eV
→ FCC1CN=CS1: barrier 2.73 eV
→ C1=CSC=NC1.F: barrier 2.75 eV  (loss of hydrogen fluoride)
→ FCC1CSC=N1: barrier 3.65 eV
→ CC1(F)CN=CS1: barrier 3.67 eV
→ C=C(F)CNC=S: barrier 3.97 eV


O=[N+]([O-])Nc1cccc(CS)c1
→ [O-]/[N+](O)=N\c1cccc(CS)c1: barrier 1.57 eV  ([1,3] hydrogen shift)
→ N=C1C=CC=C(CS)C1ON=O: barrier 2.03 eV  ([2,3] sigmatropic shift)
→ C=S.O=[N+]([O-])Nc1ccccc1: barrier 3.73 eV


CC(C)c1cccc(CS)c1
→ CC(C)C1=CC2(CC=C1)CS2: barrier 2.56 eV
→ CC(C)[C@@H]1C=C[C@H]2SCC2=C1: barrier 3.57 eV
→ CC(C)C1=C=CC=C(CS)C1: barrier 4.69 eV


CNC1(C(C)C)COCNO1
→ C/N=C(/COCNO)C(C)C: barrier 2.06 eV
→ CN/C(=C\OCNO)C(C)C: barrier 2.36 eV
→ C/N=C1/COCNO1.CCC: barrier 4.28 eV